Calculated relative energies of isomers, kJ/mol (gas phase, electronic energies; best shapes found; machine-learned potential)

CC(=N)CCC(N)F  0
C=C(N)[C@@H](C)[C@@H](N)F  19 ± 2
C[C@]1(N)C[C@H]1[C@@H](N)F  57 ± 2
C[C@]1([NH3+])[CH-][C@H]1[C@@H](N)F  309 ± 2
C[C@]1(N)C[C-]1[C@@H]([NH3+])F  360 ± 2

---

OCC(=S)N=C=S  0
O=CC(S)N=C=S  4 ± 2
O/C=C(/S)N=C=S  5 ± 2
O[C@H]1S[C@H]1N=C=S  24 ± 2
OC(=S)/N=C\C=S  41 ± 2
O=CS/C=N\C=S  45 ± 2

---

C=CC(=C=C=S)C(N)F  0
C=C/C(C#CSN)=C/F  72 ± 3
NSC#CC1=CCC1F  91 ± 3
F/C=C1\C#CSNCC1  101 ± 3

---

O=C1CC(=O)C(O)C1  0
CC1(O)CC(=O)C1=O  99 ± 1
C=C(O)CC(O)=C=O  164 ± 1
O=C1C[C@]2(O)C[C@]12O  177 ± 1

---

C[C@]12CCC[C@H]1CC2  0
C1CC[C@H]2CC[C@@H]2C1  24 ± 1
C=CCC(C=C)CC  74 ± 1
C=CC[C@H]1CC[C@@H]1C  79 ± 1
CC1C[C@H]2CC[C@@H]2C1  94 ± 1

---

CCSCC(=O)CN=C=O  0
CCSCc1coc(=N)o1  84 ± 3
CCSCC(=O)COC#N  125 ± 3
CCSC/C(O)=C\OC#N  177 ± 3

---

O=CC1=CCSC1(F)Cl  0
O=C/C(=C/C=S)C(F)Cl  62 ± 3
O=C/C(=C(/F)Cl)C1CS1  77 ± 3
C=C(S)/C(C=O)=C(\F)Cl  82 ± 3

---

C[C@H]1C=C[C@@H](C#N)O1  0
C=CC1CC(=O)C=N1  0
C/C=C\CC(=O)C#N  3 ± 2
C=CC/C=C(\O)C#N  30 ± 2
C=C[C@H]1C[C@]1(O)C#N  69 ± 2
C=CC(C)N=C=C=O  197 ± 2

---

C#CC1=NC(C)NN1  0
C#CC(=N)NNC=C  55 ± 2
C#CC1=NC(C)[NH2+][N-]1  82 ± 2
C#C[C-]1NC(C)N=[NH+]1  87 ± 2
C#CC(N=N)/N=C/C  99 ± 2
C=C=C1N=[NH+]C(C)[N-]1  145 ± 9

---

C=C(F)C1=C(C)C(=O)O1  0
C=C=C1OC(=O)C1(C)F  50 ± 3
C=C(F)C(=O)OC#CC  95 ± 3